Loss of propene, calculated reaction energy and barrier (electronic energies, gas phase; products apart, ions in contact; closed-shell steps only)

reaction energy, barrier in kcal/mol
CC(C)C(C=[N+](C)C)[N+](=O)[O-]>>C=CC.CN(C)/C=C/[N+](=O)O  18.1 ± 0.8  49.8 ± 0.8
C=CC(CBr)(C(=S)Cl)C(C)C>>C/C=C(/CBr)C(=S)Cl.C=CC  17.7 ± 0.8  53.4 ± 0.8
C=CCN(CC)C(F)F>>C/C=N/C(F)F.C=CC  12.1 ± 0.6  54.5 ± 0.6
C=C(C)C(C)(F)CCC>>C=CC.CC(C)=C(C)F  23.5 ± 0.6  60.0 ± 0.6
C=C([O-])CC(C)C>>C=C([CH2-])O.C=CC  50.1 ± 0.3  60.5 ± 0.3
C=CCN(CC)C(F)F>>C=CC.CCN=C(F)F  14.2 ± 0.6  64.5 ± 0.6
C[SiH2]/C(Br)=N\C(C)C>>C=CC.C[SiH2]C(=N)Br  19.1 ± 0.6  70.4 ± 0.6
CCCOC(CF)OC>>C=CC.COC(O)CF  13.4 ± 0.6  71.2 ± 0.6
C=CCC(C)(F)F>>C=C(F)F.C=CC  35.0 ± 0.5  72.4 ± 0.5
C=CC(CBr)(C(=S)Cl)C(C)C>>C=CC.S=C(Cl)C1(CBr)CC1  21.8 ± 0.8  76.3 ± 2.1
CC[C@@]1(F)[C@@H](Cl)CN1C(C)C>>C=CC.CC[C@]1(F)NC[C@@H]1Cl  23.1 ± 0.8  78.1 ± 0.8
C/C=C/C(N)F>>C=CC.N=CF  21.2 ± 0.4  104.5 ± 0.4